Isomers by computed energy, kJ/mol (electronic energies, gas phase; best shapes found; ±3 kJ/mol)

| isomer | energy |
|---|---|
| C/N=C(\CNC(C)=O)C(C)=O | 0 |
| C=C(O)/C(CNC(C)=O)=N/C | 57 |
| C/N=C(\C/N=C(\C)O)C(C)=O | 61 |
| C=N[C@@]1(C(C)=O)CN[C@H](C)O1 | 90 |